Easiest reactions found, calculated (electronic energies, gas phase; reactants and products apart; closed-shell steps only)

# C[C@@H]1N[C@](C)(N)P1C

| product | barrier (kcal/mol) | reaction energy (kcal/mol) | kind |
|---|---|---|---|
| CPC(C)NC(C)=N | 41.8 ± 2.1 | -8.7 ± 0.6 |  |
| C/P=C(\C)N.CC=N | 54.8 ± 0.6 | 17.5 ± 0.6 | retro-[2+2] cycloaddition |
| CC1=NC(C)P1C.N | 58.3 ± 0.6 | 10.2 ± 0.6 | loss of ammonia |
| C=C(N)P(C)C(C)N | 68.5 ± 0.6 | -1.5 ± 0.6 |  |

# C=[NH+][B-](F)(F)F

| product | barrier (kcal/mol) | reaction energy (kcal/mol) | kind |
|---|---|---|---|
| FCNB(F)F | 42.0 ± 0.4 | 12.0 ± 0.4 | [1,3] shift of a group |
| C=NB(F)F.F | 45.5 ± 0.4 | 44.1 ± 0.4 | loss of hydrogen fluoride |
| F.N=CB(F)F | 84.7 ± 0.4 | 54.4 ± 0.4 | loss of hydrogen fluoride |

# CC(C)(CN)C(=O)NO

| product | barrier (kcal/mol) | reaction energy (kcal/mol) | kind |
|---|---|---|---|
| CC1(C)CNC1=O.NO | 61.3 ± 0.6 | 23.9 ± 0.6 |  |
| CC(C)(CN)C(O)N=O | 62.8 ± 0.6 | 28.1 ± 0.6 |  |
| CC(C)C=N.O=CNO | 98.9 ± 2.1 | 26.9 ± 0.6 |  |
| C=N.CC(C)C(=O)NO | 104.2 ± 0.7 | 25.5 ± 0.6 |  |

# N[C@@H]1C[C@H]1C1=CCN1

| product | barrier (kcal/mol) | reaction energy (kcal/mol) | kind |
|---|---|---|---|
| C=CC(=N)[C@@H]1C[C@H]1N | 31.3 ± 0.6 | -20.2 ± 0.6 | ring opening |
| N=CC/C=C1\CCN1 | 45.8 ± 2.1 | -15.5 ± 0.6 |  |
| NC/C=C/C1=CCN1 | 59.6 ± 0.6 | -7.1 ± 0.6 |  |
| C=CC1=CC(N)CN1 | 76.7 ± 2.1 | -34.8 ± 0.6 |  |

# C/C=C(\N)P.CC1OC=C1O

| product | barrier (kcal/mol) | reaction energy (kcal/mol) | kind |
|---|---|---|---|
| C[C@@H]([C@@H]1O[C@@H](C)C1=O)[C@@H](N)P | 25.1 ± 0.8 | -41.6 ± 0.8 | addition |
| C[C@@H]1O[C@H]([C@@H](C)[C-]([NH3+])P)C1=O | 29.7 ± 0.8 | 5.6 ± 0.8 | addition |

# CS/C=C(/C)S

| product | barrier (kcal/mol) | reaction energy (kcal/mol) | kind |
|---|---|---|---|
| C.CC(=S)C=S | 58.3 ± 0.4 | 16.0 ± 0.4 | loss of methane |
| C=C=CSC.S | 85.8 ± 0.5 | 35.9 ± 0.4 | loss of hydrogen sulfide |

# CCN1CCCN1C#CON

| product | barrier (kcal/mol) | reaction energy (kcal/mol) | kind |
|---|---|---|---|
| C/C=N/CCCN=C=CON | 27.9 ± 0.8 | -33.0 ± 0.8 |  |
| CC[N+]12CCCN1[C-]=C2ON | 33.2 ± 0.8 | 24.5 ± 0.9 | ring closure (ring of 4) |
| CC/N=C/CCN=C=CON | 45.2 ± 0.8 | -31.5 ± 0.8 |  |

# C=CC(=O)CC(=O)CCl

| product | barrier (kcal/mol) | reaction energy (kcal/mol) | kind |
|---|---|---|---|
| C=C/C(O)=C\C(=O)CCl | 58.2 ± 0.6 | 4.9 ± 0.6 | [1,3] hydrogen shift |
| C=CC(=C)O.O=C=CCl | 61.1 ± 0.7 | 43.4 ± 0.6 |  |
| O=C1CCO/C(=C\Cl)C1 | 61.7 ± 0.6 | 1.5 ± 0.6 |  |
| C=CC(=O)C/C(O)=C\Cl | 67.5 ± 0.6 | 8.6 ± 0.6 | [1,3] hydrogen shift |
| C=C(O)CCl.C=C=C=O | 68.1 ± 0.6 | 54.2 ± 0.6 |  |
| C=C=C1CC(O)(CCl)O1 | 78.8 ± 0.7 | 37.6 ± 0.6 |  |
| C=CC(=O)C=C=O.CCl | 90.1 ± 0.7 | 20.7 ± 0.6 | loss of chloromethane |

# O=C(CC(=O)C(F)(F)F)B(O)O

| product | barrier (kcal/mol) | reaction energy (kcal/mol) | kind |
|---|---|---|---|
| O=C1CC(O)(C(F)(F)F)OB1O | 38.7 ± 0.9 | -2.7 ± 0.8 |  |
| O=C(CC1(O)OB1O)C(F)(F)F | 47.7 ± 0.9 | 33.8 ± 0.8 |  |
| O=C(/C=C(/O)B(O)O)C(F)(F)F | 59.1 ± 0.8 | -6.6 ± 0.8 | [1,3] hydrogen shift |
| O=C(/C=C(/O)C(F)(F)F)B(O)O | 65.5 ± 0.8 | 7.5 ± 0.8 | [1,3] hydrogen shift |

# CC(=O)NC(=O)CC(=O)C=O

| product | barrier (kcal/mol) | reaction energy (kcal/mol) | kind |
|---|---|---|---|
| C/C(O)=N\C(=O)CC(=O)C=O | 49.0 ± 0.8 | 11.0 ± 0.8 |  |
| CC(=O)NC1=CC(=O)C(O)O1 | 50.1 ± 0.8 | 0.8 ± 0.8 |  |
| CC(=O)N1C(=O)CC(=O)C1O | 54.6 ± 0.8 | -11.8 ± 0.8 |  |
| CC(=O)/N=C1/CC(=O)C(O)O1 | 57.5 ± 0.8 | 11.1 ± 0.8 |  |

# C[C@@H]1C[C@@]2(N)N[C@@H]12

| product | barrier (kcal/mol) | reaction energy (kcal/mol) | kind |
|---|---|---|---|
| CC1[CH-][NH+]=C(N)C1 | 41.0 ± 2.1 | 6.4 ± 0.5 | ring opening |

# C=C1C[C@@H]2C1=C=CO[C@H]2F

| product | barrier (kcal/mol) | reaction energy (kcal/mol) | kind |
|---|---|---|---|
| C=C(C#CC=O)C/C=C/F | 28.2 ± 0.7 | -22.0 ± 0.7 |  |
| F[C@@H]1OC=C2CC3=C2[C@H]1C3 | 47.2 ± 0.7 | 24.8 ± 0.7 | ring closure (ring of 4) |
| C#C[C@@H]1C(=C)C[C@H]1C(=O)F | 57.8 ± 0.7 | -36.8 ± 0.7 |  |